Computed reactions, easiest found (electronic energies, gas phase; relative to separate molecules; products apart, ions in contact)

reactant: CCC1=COO1
product: CCC(=O)C=O
barrier: 13.0 ± 2.0 kcal/mol
reaction energy: -85.6 ± 0.2 kcal/mol

reactant: CC(=O)C/C=C/C=[O+]/C(C)=O
product: C=C=O.CC(=O)C/C=C/C=[OH+]
barrier: 23.0 ± 0.4 kcal/mol
reaction energy: 21.3 ± 0.5 kcal/mol

reactant: CC(=O)C/C=C/C=[O+]/C(C)=O
product: C=C(O)/[O+]=C/C=C/CC(C)=O
barrier: 82.8 ± 0.5 kcal/mol
reaction energy: 20.1 ± 0.4 kcal/mol

reactant: CCCC(O)(C(=S)Cl)C(C)C
product: CCCC1(C(C)C)OC1=S.Cl
barrier: 45.8 ± 0.8 kcal/mol
reaction energy: 21.9 ± 0.8 kcal/mol

reactant: CCCC(O)(C(=S)Cl)C(C)C
product: CCCC(=O)C(C)C.Cl.[C-]#[S+]
barrier: 50.9 ± 0.8 kcal/mol
reaction energy: 44.0 ± 0.8 kcal/mol

reactant: CCCC(O)(C(=S)Cl)C(C)C
product: CC/C=C(\C(=S)Cl)C(C)C.O
barrier: 71.7 ± 0.8 kcal/mol
reaction energy: 12.8 ± 0.8 kcal/mol

reactant: CCCC(O)(C(=S)Cl)C(C)C
product: CC(C)C(=O)C(=S)Cl.CCC
barrier: 89.9 ± 0.8 kcal/mol
reaction energy: 14.1 ± 0.8 kcal/mol

reactant: CCCC(O)(C(=S)Cl)C(C)C
product: CCC.CCCC(=O)C(=S)Cl
barrier: 91.4 ± 0.8 kcal/mol
reaction energy: 14.9 ± 0.8 kcal/mol

reactant: C=C[C@H](C#N)C(=N)[C@@H](C)O
product: C/C=C/C#N.CC(O)C#N
barrier: 42.7 ± 0.7 kcal/mol
reaction energy: 5.2 ± 0.7 kcal/mol

reactant: C=C[C@H](C#N)C(=N)[C@@H](C)O
product: C/C=C/C#N.CC(O)=C=N
barrier: 68.8 ± 0.8 kcal/mol
reaction energy: 33.9 ± 0.7 kcal/mol

reactant: C=C[C@H](C#N)C(=N)[C@@H](C)O
product: C[C@H]1OCC[C@H](C#N)C1=N
barrier: 68.9 ± 0.7 kcal/mol
reaction energy: -11.9 ± 0.7 kcal/mol

reactant: C=C[C@H](C#N)C(=N)[C@@H](C)O
product: C=CC(=N)C(C#N)C=C.O
barrier: 72.2 ± 0.7 kcal/mol
reaction energy: 16.2 ± 0.7 kcal/mol

reactant: C=C[C@H](C#N)C(=N)[C@@H](C)O
product: C=C[C@]1(C(=N)[C@@H](C)O)C=N1
barrier: 72.5 ± 2.1 kcal/mol
reaction energy: 37.9 ± 0.7 kcal/mol

reactant: C=C[C@H](C#N)C(=N)[C@@H](C)O
product: C[C@@H](O)C1=NCC[C@@H]1C#N
barrier: 89.3 ± 0.7 kcal/mol
reaction energy: -18.1 ± 0.7 kcal/mol

reactant: C=C[C@H](C#N)C(=N)[C@@H](C)O
product: C.C=CC(C#N)C(=N)C=O
barrier: 92.8 ± 0.7 kcal/mol
reaction energy: 14.9 ± 0.7 kcal/mol

reactant: C=C[C@H](C#N)C(=N)[C@@H](C)O
product: C=CC(C#N)C=N.CC=O
barrier: 96.3 ± 0.7 kcal/mol
reaction energy: 18.5 ± 0.7 kcal/mol

reactant: F[C@H]1C[C@@]1(F)Cl.O=C/C=C1\CN1
product: O/C=C\[C@]1([C@]2(F)C[C@@]2(F)Cl)CN1
barrier: 44.4 ± 0.9 kcal/mol
reaction energy: -30.3 ± 0.8 kcal/mol

reactant: CC1=C(CF)C1CN
product: C=N.CC1=CC1CF
barrier: 52.6 ± 0.6 kcal/mol
reaction energy: 22.9 ± 0.6 kcal/mol

reactant: CC1=C(CF)C1CN
product: C=N.CC1C=C1CF
barrier: 55.5 ± 0.6 kcal/mol
reaction energy: 26.9 ± 0.6 kcal/mol